Calculated relative energies of isomers, kJ/mol (gas phase, no zero-point energy; best shapes found)

CC1=NCCC1(Cl)C=O < CC1=NCC=C1C(O)Cl < CC1=C(C(O)Cl)CC=N1 < CC1=C(OCCl)CC=N1 < CC1=NCC[C@@]12O[C@H]2Cl < C=C1NCC[C@@]12O[C@H]2Cl
0, 9 ± 3, 16 ± 3, 70 ± 3, 82 ± 3, 118 ± 3

---

CC(=O)C(CP(C)C)C(=O)O < CP(C)CC(CC=O)C(=O)O < CP(C)C/C(=C\CO)C(=O)O < CP(C)C[C@@H](C(=O)O)[C@H]1CO1 < CP(C)C[C@@H](C(=O)O)[C@H]1[CH-][OH+]1
0, 12 ± 3, 46 ± 3, 114 ± 3, 371 ± 3

---

CC(CC(=O)O)C(=O)O < CC1CC(=O)OC1(O)O < CC1CC(O)(O)OC1=O < CC(C=C(O)O)C(=O)O < CC1=C(O)OC(O)(O)C1
0, 44 ± 2, 47 ± 2, 103 ± 2, 145 ± 2

---

C=C(CC)C(=O)C(C)CC < C/C=C/C(OC)=C(\C)CC < C=C(CC)/C(=C\CC)OC < CCC1=C(OC)C(CC)C1
0, 89 ± 2, 98 ± 2, 113 ± 2